Retro-[3+2] cycloaddition: 5 computed examples (gas phase, electronic energies; products apart; closed-shell steps only; from a machine-learned potential)

(barrier, reaction energy; kcal/mol)
C=C1CCN=N1>>C=C.C=C=[N+]=[N-]  60.2 ± 0.4  55.3 ± 0.4
CC1(C)CSNC1(C)C>>C=C(C)C.CC(C)=[NH+][S-]  46.5 ± 0.7  33.1 ± 0.7
C/C=N/c1c[nH]oc1=O>>C/C=N\[C]C=N.O=C=O  38.6 ± 2.1  1.8 ± 0.7
C/C=N/c1c[nH]oc1=O>>C/C=N/[C]C=N.O=C=O  38.6 ± 2.1  1.8 ± 0.7
CN1OC(C)(C)SS1>>CC(C)=O.CN=S=S  14.2 ± 0.6  -13.1 ± 0.6